CC=N with 8 partners: lowest calculated barriers found (gas phase, no zero-point energy; relative to the pair in contact; products in contact; closed-shell steps only; machine-learned potential, ±1.8 kJ/mol)

| partner | products | barrier (kJ/mol) | reaction energy (kJ/mol) |
|---|---|---|---|
| hydroperoxide ion | C=C[NH-].OO | 8 | -35 |
| acetaldehyde enolate | C=CO.C=C[NH-] | 59 | 54 |
| methaniminium | C/C=[NH+]\CN | 53 | -39 |
| dihydrogen phosphate | CC(N)OP(=O)([O-])O | 60 | -42 |
| nitrite | C.O=NO.[C-]#N | 292 | -7 |
| methoxymethyl cation | C/C=[NH+]\COC | 6 | -157 |
| azide ion | CC1N=N[N-]N1 | 136 | 81 |
| methoxide | C=C[NH-].CO | 27 | -3 |